Calculated reaction path (electronic energies, gas phase; machine-learned potential, ±3 kJ/mol)

N#C[CH-]OC(F)(F)F → N#CC1OC1(F)F.[F-] (loss of fluoride)

Start (Å)
C 0.122 0.182 1.077
C 1.280 -0.441 1.581
N 2.288 -0.870 2.004
O -0.377 -0.577 -0.100
C -0.475 0.149 -1.186
F -0.938 -0.635 -2.183
F 0.678 0.675 -1.628
F -1.341 1.180 -1.096
H -0.690 0.216 1.796

Saddle point (Å), 163 kJ/mol above the start
C -0.011 0.017 0.849
C 1.294 -0.280 1.348
N 2.360 -0.466 1.769
O -0.574 -0.968 -0.065
C -0.349 0.158 -0.748
F -1.015 -0.549 -2.264
F 0.808 0.423 -1.374
F -1.248 1.162 -0.828
H -0.719 0.382 1.579

Product (Å), +141 kJ/mol from the start
C 0.003 0.040 0.872
C 1.328 -0.242 1.370
N 2.379 -0.430 1.816
O -0.561 -0.927 -0.076
C -0.257 0.285 -0.568
F -1.207 -0.830 -2.526
F 0.775 0.427 -1.373
F -1.218 1.143 -0.854
H -0.696 0.414 1.606

Bond lengths, start to saddle to product (Å; atoms in order): C5–F6 1.35, 1.80, 2.45; C1–C5 2.34, 1.64, 1.48


N#C[CH-]Oc1ccccc1 → N#CC([O-])c1ccccc1 ([1,2] shift of a group)

Start (Å)
C 0.348 -0.328 -2.592
C -0.572 -1.362 -2.855
N -1.263 -2.300 -3.013
O -0.185 0.662 -1.660
C -0.011 0.430 -0.354
C 0.493 -0.764 0.175
C 0.631 -0.901 1.553
C 0.269 0.121 2.425
C -0.243 1.305 1.893
C -0.384 1.460 0.522
H 0.664 0.214 -3.475
H 0.767 -1.551 -0.509
H 1.021 -1.830 1.949
H 0.375 -0.001 3.494
H -0.532 2.113 2.552
H -0.779 2.374 0.100

Saddle point (Å), 80 kJ/mol above the start
C 0.204 0.104 -2.121
C 0.522 -1.125 -2.741
N 0.827 -2.168 -3.170
O -1.156 0.259 -1.679
C -0.406 0.171 -0.498
C -0.447 -1.045 0.268
C -0.045 -1.057 1.588
C 0.334 0.109 2.266
C 0.233 1.320 1.570
C -0.164 1.376 0.249
H 0.652 1.001 -2.529
H -0.734 -1.958 -0.237
H -0.047 -2.005 2.116
H 0.632 0.083 3.305
H 0.447 2.252 2.085
H -0.252 2.323 -0.267

Product (Å), -82 kJ/mol from the start
C -0.516 0.194 -1.939
C 0.051 -1.042 -2.647
N 0.420 -1.979 -3.224
O -1.826 0.315 -2.081
C -0.096 0.118 -0.467
C -0.131 -1.076 0.254
C 0.137 -1.090 1.619
C 0.443 0.093 2.288
C 0.478 1.288 1.577
C 0.211 1.295 0.211
H 0.096 1.024 -2.378
H -0.371 -1.996 -0.265
H 0.111 -2.026 2.164
H 0.650 0.082 3.350
H 0.716 2.214 2.087
H 0.227 2.224 -0.345

Changing bonds at start, saddle and product (Å; atoms numbered as listed): O4–C5 1.34, 1.40, 2.37; C1–C5 2.39, 1.73, 1.53